Calculated reactions (electronic energies, gas phase; closed-shell steps only; ±0.6 kcal/mol)

**O=C(F)OC(=O)C(O)F**

| product | barrier (kcal/mol) | kind |
|---|---|---|
| O=C(O)F.O=CF.[C-]#[O+] | 29.8 |  |
| O=C(F)C(O)F.O=C=O | 34.6 | loss of carbon dioxide |
| F.O=C=O.O=CF.[C-]#[O+] | 40.8 |  |
| O=C1O[C@](O)(F)O[C@@H]1F | 45.3 |  |
| F.O=CC(=O)OC(=O)F | 53.1 | loss of hydrogen fluoride |
| O=C(O)F.O=C=C(O)F | 54.2 |  |


**CB1C(C)=C=C(C)CC1(C)[SiH3]**

| product | barrier (kcal/mol) | kind |
|---|---|---|
| CC=C=C(C)CC1([SiH3])CB1C | 42.0 |  |


**CC1=NC(=S)CCC1C**

| product | barrier (kcal/mol) | kind |
|---|---|---|
| CC1=C(C)N=C(S)CC1 | 56.0 | [1,5] hydrogen shift |
| C=C1NC(=S)CCC1C | 62.5 | [1,3] hydrogen shift |
| C[C@H]1C[C@H]2SC2=N[C@H]1C | 67.5 |  |
| C=C[C@H](C)[C@H](C)N=C=S | 69.5 |  |


**CC(O)(NS)C1CCC1**

| product | barrier (kcal/mol) | kind |
|---|---|---|
| CC(=O)C1CCC1.NS | 47.3 |  |
| C/C(=N/S)C1CCC1.O | 57.1 | loss of water |
| C.O=C(NS)C1CCC1 | 79.7 | loss of methane |
| C.O/C(=N\S)C1CCC1 | 90.5 | loss of methane |
| C[C@H]1CCO[C@@]1(C)NS | 99.7 |  |


**N#C[C@]12CC[C@H](C1)[C@@]2(O)F**

| product | barrier (kcal/mol) | kind |
|---|---|---|
| N=C=C1CCC(C(=O)F)C1 | 39.2 |  |
| F.N#C[C@]12CC[C@H](C1)C2=O | 45.4 | loss of hydrogen fluoride |
| N#CC1(C(=O)F)CCCC1 | 76.8 |  |


**C/C=N/C1=CCC=C1N**

| product | barrier (kcal/mol) | kind |
|---|---|---|
| C/C=N/C1=C(N)C=CC1 | 32.0 | [1,5] hydrogen shift |
| C/C=N/C1=C(N)CC=C1 | 34.0 | [1,5] hydrogen shift |
| C/C=N/C1=CCCC1=N | 73.5 | [1,3] hydrogen shift |
| C/C=N/C1=CCC2[NH2+][C-]12 | 85.7 | ring closure (ring of 3) |